Loss of hydrogen cyanide, calculated barrier and reaction energy (gas phase, electronic energies; products apart; closed-shell steps only; machine-learned potential)

barrier, reaction energy in kJ/mol
C=NC1(CC)C=C1 | C#N.CCC1=CC1 | 183 ± 2 | +10 ± 2
C=CCC(C=O)(CC)NN=C | C#N.C=CCC(N)(C=O)CC | 255 ± 3 | -63 ± 3
COSC#N | C#N.C=[O+][S-] | 265 ± 2 | +204 ± 2
C=NC(=C)C#CF | C#N.C=C=C=CF | 160 ± 2 | -2 ± 2
CNC=N | C#N.CN | 277 ± 1 | +71 ± 1
C=C=C=C=NC(O)C=N | C#N.C=C=C=C/N=C/O | 184 ± 3 | -14 ± 3